Calculated reactions (electronic energies, gas phase; reactants and products apart; closed-shell steps only)

C[BH:3]C.OC[CH:1]1O[CH2:2]1 → C[B:3](C)[CH2:2]O[CH2:1]CO (two become one): broken C1-C2, B3-H4; formed C1-H4, C2-B3; Ea = 144 ± 2 kJ/mol, ΔE -132 ± 2 kJ/mol

C[BH:3][CH3:4].OC[CH:1]1O[CH2:2]1 → C[BH:3][CH:1](CO)O[CH2:2][CH3:4] (two become one): broken C1-C2, B3-C4; formed C1-B3, C2-C4; Ea = 211 ± 2 kJ/mol, ΔE -84 ± 2 kJ/mol


C=C[C@H]1[O:1][C@@H:2]1[OH:3] → C=CC([OH:1])[CH:2]=[O:3] (rearrangement): broken O1-C2, O3-H4; formed O1-H4; Ea = 176 ± 1 kJ/mol, ΔE -66 ± 1 kJ/mol

O[C@@H:3]1[C@@H:1](C=[CH2:4])[O:2]1 → O[C:3](/[CH:1]=C\[CH3:4])=[O:2] (rearrangement): broken C1-O2, C3-H5; formed C4-H5; Ea = 213 ± 1 kJ/mol, ΔE -179 ± 1 kJ/mol

C=[CH:3][C@@H:1]1[C@@H](O)[O:2]1 → C=[C:3]=[CH:1]C(O)[OH:2] (rearrangement): broken C1-O2, C3-H4; formed O2-H4; Ea = 305 ± 1 kJ/mol, ΔE -4 ± 1 kJ/mol


COC(=O)[C@@H:3]1[C@H:1](SC)[O:2]1 → COC(=O)[C:3]([CH2:1]SC)=[O:2] (rearrangement): broken C1-O2, C3-H4; formed C1-H4; Ea = 215 ± 9 kJ/mol, ΔE -102 ± 3 kJ/mol

COC(=O)[C@@H:3]1[C@H:1]([S:4]C)[O:2]1 → COC(=O)[CH:3]([CH:1]=[O:2])[S:4]C (rearrangement): broken C1-S4, O2-C3; formed C3-S4; Ea = 245 ± 3 kJ/mol, ΔE -96 ± 3 kJ/mol


N[Si](N)(C#C[OH:2])[OH:1] → N[Si](N)(C#C[O-:2])[OH2+:1] ([1,5] hydrogen shift): broken O2-H3; formed O1-H3; Ea = 118 ± 2 kJ/mol, ΔE 94 ± 2 kJ/mol

N[Si:1](N)([OH:2])[C:3]#CO → N[Si:1](N)=[O:2].OC#[CH:3] (fragmentation): broken Si1-C3, O2-H4; formed C3-H4; Ea = 240 ± 2 kJ/mol, ΔE 192 ± 2 kJ/mol

N[Si](N)(O)[C:1]#C[OH:2] → N[Si](N)(O)[CH:1]=C=[O:2] (rearrangement): broken O2-H3; formed C1-H3; Ea = 248 ± 2 kJ/mol, ΔE -134 ± 2 kJ/mol

N[Si:1](N)(C#[C:3]O)[OH:2] → N[Si:1](N)=C=[C:3](O)[OH:2] ([1,3] shift of a group): broken Si1-O2; formed O2-C3; Ea = 282 ± 2 kJ/mol, ΔE 196 ± 2 kJ/mol


COc1ccc([C@@H:3]2[C@@H:1](CCO)[O:2]2)cc1 → COc1ccc([C:3]([CH2:1]CCO)=[O:2])cc1 (rearrangement): broken C1-O2, C3-H4; formed C1-H4; Ea = 281 ± 9 kJ/mol, ΔE -107 ± 2 kJ/mol

COc1ccc([C@H]2O[C@@H]2[CH2:1][CH2:2][OH:3])cc1 → COc1ccc([C@H]2O[C@@H]2[CH3:1])cc1.[CH2:2]=[O:3] (loss of formaldehyde): broken C1-C2, O3-H4; formed C1-H4; Ea = 411 ± 2 kJ/mol, ΔE 82 ± 2 kJ/mol


CC(=[O:3])[OH:4].CO[C:1](C1CO1)=[O:2] → CO[C@@:1]([C@@H]1CO1)([OH:2])[O:3]C(C)=[O:4] (addition): broken O4-H5; formed C1-O3, O2-H5; Ea = 66 ± 2 kJ/mol, ΔE 17 ± 2 kJ/mol

CC(=O)[OH:3].C[O:2][C:1](=O)C1CO1 → CC(=O)[O:3][C:1](=O)C1CO1.C[OH:2] (exchange): broken C1-O2, O3-H4; formed C1-O3, O2-H4; Ea = 189 ± 2 kJ/mol, ΔE 69 ± 2 kJ/mol

CO[C:1](C1CO1)=[O:2].OC([CH3:3])=[O:4] → CO[C@@:1]([C@@H]1CO1)([OH:2])[O:4]C(O)=[CH2:3] (addition): broken C3-H5; formed C1-O4, O2-H5; Ea = 199 ± 2 kJ/mol, ΔE 137 ± 2 kJ/mol

CC(=O)[OH:3].COC(=O)C1[CH2:1][O:2]1 → COC(=O)C([CH2:1][O:3]C(C)=O)[OH:2] (two become one): broken C1-O2, O3-H4; formed C1-O3, O2-H4; Ea = 227 ± 2 kJ/mol, ΔE -126 ± 2 kJ/mol

COC(=O)C1[CH2:1][O:2]1.C[C:3](=O)[OH:4] → COC(=O)C([CH2:1][OH:4])[O:2][C:3](C)=O (two become one): broken C1-O2, C3-O4; formed C1-O4, O2-C3; Ea = 276 ± 2 kJ/mol, ΔE -115 ± 2 kJ/mol